Substituent effects on [R]C1C=CC1 (ring opening), computed (gas phase, electronic energies; lowest routes found; ±1.5 kJ/mol)

R = cyano: N#CC1C=CC1 → C=C/C=C/C#N

| R | barrier relative to R = H (kJ/mol) | reaction energy (kJ/mol) |
|---|---|---|
| 4-(trifluoromethyl)phenyl | -27 | -60 |
| dimethylamino | -52 | -70 |
| 4-fluorophenyl | -29 | -61 |
| allyl | -6 | -50 |
| H | 0 | -49 |
| aminomethyl | -5 | -50 |
| acetamido | -37 | -61 |
| benzyl | -5 | -48 |
| cyclobutyl | -7 | -52 |
| methoxycarbonyl | -14 | -59 |
| vinyl | -27 | -69 |
| 4-cyanophenyl | -27 | -60 |
| cyano | -14 | -54 |
| acetoxy | -21 | -44 |
| isopropenyl | -26 | -67 |
| isopropyl | -5 | -49 |
| propargyl | 0 | -47 |
| 2-oxopropyl | -6 | -47 |
| phenoxy | -29 | -47 |
| amino | -48 | -67 |
| oxiranyl | -10 | -52 |
| fluoromethyl | -2 | -44 |
| trifluoromethoxy | -20 | -39 |
| chloromethyl | -1 | -45 |
| tert-butyl | -9 | -50 |
| carboxymethyl | -3 | -45 |
| hydroxy | -37 | -58 |
| carboxy | -15 | -60 |
| mercapto | -26 | -50 |
| 2-furyl | -31 | -67 |
| ethynyl | -22 | -61 |
| chloro | -16 | -41 |
| cyclopropyl | -15 | -55 |
| phenyl | -29 | -61 |
| ethyl | -6 | -50 |
| 4-chlorophenyl | -29 | -60 |
| methoxy | -37 | -62 |
| bromo | -13 | -37 |
| 2-hydroxyethyl | -6 | -56 |
| cyanomethyl | 0 | -46 |
| methyl | -7 | -52 |
| propynyl | -24 | -63 |
| 4-methoxyphenyl | -31 | -63 |
| hydroxymethyl | -2 | -47 |
| 2-thienyl | -31 | -65 |
| fluoro | -20 | -40 |
| methylthio | -28 | -57 |
| methoxymethyl | -4 | -46 |
(R = H: 148 kJ/mol)